Calculated reactions, lowest barriers found (gas phase, electronic energies; reactants and products apart; closed-shell steps only)

Reactions of C/[O+]=C(/CC(F)F)O[B-](F)(F)F

| product | barrier (kJ/mol) | reaction energy (kJ/mol) |
|---|---|---|
| CO/C(=C/C(F)F)OB(F)F.F | 204 ± 4 | 178 ± 4 |
| C/[O+]=C(/C=C\F)O[B-](F)(F)F.F | 278 ± 4 | 90 ± 4 |
| C/[O+]=C(/C=C/F)O[B-](F)(F)F.F | 294 ± 4 | 83 ± 4 |
| CO.FB(F)F.O=C=CC(F)F | 353 ± 4 | 224 ± 4 |
| COC1([OH+][B-](F)(F)F)CC1(F)F | 433 ± 4 | 210 ± 4 |
| C/[O+]=C(\O[B-](F)(F)F)C(F)CF | 448 ± 4 | 56 ± 4 |

---

Reactions of C=C(F)C12CC[NH+]1[BH-]2C

| product | barrier (kJ/mol) | reaction energy (kJ/mol) |
|---|---|---|
| C=C(F)C1(C)BNCC1 | 91 ± 3 | -191 ± 3 |
| C=[NH+][BH-](C)C(=C)C(=C)F | 168 ± 3 | -26 ± 3 |

---

Reactions of CCC(Cl)(CN)CCN

| product | barrier (kJ/mol) | reaction energy (kJ/mol) |
|---|---|---|
| CC/C(=C/CN)CN.Cl | 197 ± 3 | 94 ± 3 |
| C/C=C(/CN)CCN.Cl | 200 ± 3 | 85 ± 3 |
| CC/C(=C\N)CCN.Cl | 213 ± 3 | 76 ± 3 |
| CC/C(=C/N)CCN.Cl | 216 ± 3 | 66 ± 3 |
| C=CC(Cl)(CC)CN.N | 288 ± 3 | 67 ± 3 |
| C=N.CCC(C)(Cl)CN | 367 ± 9 | 88 ± 3 |
| C=N.CCC(Cl)CCN | 446 ± 3 | 102 ± 3 |

---

Reactions of CNN1CC1(N)C(C)=O

| product | barrier (kJ/mol) | reaction energy (kJ/mol) |
|---|---|---|
| C[N-]N1CC(=[NH2+])C1(C)O | 176 ± 3 | 145 ± 3 |
| C/N=N/C(C)(N)C(C)=O | 177 ± 3 | -82 ± 3 |
| C=[N+](NC)/C(N)=C(\C)[O-] | 180 ± 9 | 53 ± 3 |
| C=[N+](NC)/C(N)=C(/C)[O-] | 192 ± 3 | 36 ± 3 |
| CNC(C)=O.NC1=NC1 | 276 ± 3 | -58 ± 3 |

---

Reactions of C=C=C(CO)C(N)(O)SC

| product | barrier (kJ/mol) | reaction energy (kJ/mol) |
|---|---|---|
| C=C=C(CO)C(N)=O.CS | 122 ± 3 | -37 ± 3 |
| C=C=C(CO)C(=O)SC.N | 152 ± 3 | -24 ± 3 |
| C=C=C(CO)C(=N)O.CS | 165 ± 3 | 25 ± 3 |
| C=O.CC#CC(N)(O)SC | 191 ± 3 | 81 ± 3 |
| C=C=C(CO)C(=N)SC.O | 238 ± 3 | 22 ± 3 |

---

Reactions of C/C=C/C1=C(OCBr)SCC1

| product | barrier (kJ/mol) | reaction energy (kJ/mol) |
|---|---|---|
| CC(/C=C1/CCSC1=O)CBr | 176 ± 9 | -119 ± 3 |
| C/C=C(/C=C/C)C(=S)OCBr | 293 ± 3 | 26 ± 3 |

---

Reactions of C=CN(O)C(=C=C(C)F)NC

| product | barrier (kJ/mol) | reaction energy (kJ/mol) |
|---|---|---|
| C=CN([O-])C(/C=C(\C)F)=[NH+]\C | 64 ± 3 | -73 ± 3 |
| CNC1(O)N=CC/C1=C(\C)F | 139 ± 3 | -303 ± 3 |
| C=CN(O)C(/C=C(/C)F)=N\C | 164 ± 3 | -79 ± 3 |
| C=C=NO.CNC#CC(C)F | 288 ± 3 | 131 ± 3 |

---

Reactions of CC1[BH2-][NH+]1C.O/C=C/C1CC1

| product | barrier (kJ/mol) | reaction energy (kJ/mol) |
|---|---|---|
| CC1[BH2-][N+]1(C)C(CO)C1CC1 | 312 ± 3 | -63 ± 3 |

---

Reactions of CN1[BH-]2C(=[SH+])C21C

| product | barrier (kJ/mol) | reaction energy (kJ/mol) |
|---|---|---|
| B/C(S)=C(/C)N=C | 140 ± 2 | 42 ± 2 |
| CC1=[N+](C)[BH-]2SC21 | 169 ± 2 | -62 ± 2 |

---

Reactions of CC1CN(C=N)C1(C)C

| product | barrier (kJ/mol) | reaction energy (kJ/mol) |
|---|---|---|
| C=C(C)C(C)C/N=C/N | 182 ± 3 | -13 ± 3 |
| C=C(C)C(C)C/N=C\N | 191 ± 3 | -5 ± 3 |
| CC1CN=CNC1(C)C | 266 ± 9 | -83 ± 3 |
| C=NC=N.CC=C(C)C | 279 ± 9 | 102 ± 3 |

---

Reactions of C[C@@H](Br)[C@@H](C)N=C=O

| product | barrier (kJ/mol) | reaction energy (kJ/mol) |
|---|---|---|
| Br.C=CC(C)N=C=O | 237 ± 2 | 101 ± 2 |
| Br.C/C=C(\C)N=C=O | 240 ± 3 | 79 ± 3 |
| C/C=C(\C)Br.N#CO | 267 ± 2 | 185 ± 2 |
| C=CC(C)Br.N#CO | 273 ± 2 | 189 ± 2 |
| CC(C)/C=N\C(=O)Br | 276 ± 2 | 53 ± 2 |

---

Reactions of FC1=CC2CC=C(C2)O1

| product | barrier (kJ/mol) | reaction energy (kJ/mol) |
|---|---|---|
| C=C[C@@]12CC=C[C@]1(F)O2 | 142 ± 3 | -89 ± 3 |
| F[C@@]12C[C@H]3C=C[C@@]1(C3)O2 | 259 ± 3 | 60 ± 3 |
| O=C(F)CC1CC#CC1 | 339 ± 3 | 80 ± 3 |